Computed activation energies (gas phase, electronic energies; relative to separate molecules; machine-learned potential)

reactant: C[C@@H]1[C@]2(Br)C[NH:3][C@@H:2](S2)[O:1]1
product: C[C@H]([C@]1(Br)C[N:3]=[CH:2]S1)[OH:1]
bonds: broken O1-C2, N3-H4; formed O1-H4
barrier: 195 ± 3 kJ/mol

reactant: Br[C@@]12CN[C@@H](S1)[O:3][C@@H:2]2[CH3:1]
product: Br[C@@]1([CH:2]=[CH2:1])CN[C@H]([OH:3])S1
bonds: broken C1-H4, C2-O3; formed O3-H4
barrier: 291 ± 3 kJ/mol


reactant: C[O:1][C@@H:2](P)[C@@H:3](N)[SiH3:4]
product: C[O:1][SiH3:4].N/[CH:3]=[CH:2]\P
bonds: broken O1-C2, C3-Si4; formed O1-Si4
barrier: 152 ± 2 kJ/mol

reactant: C[O:1][C@H:2]([C@@H](N)[SiH3])[PH2:3]
product: C[OH:1].NC([SiH3])[CH:2]=[PH:3]
bonds: broken O1-C2, P3-H4; formed O1-H4
barrier: 199 ± 2 kJ/mol

reactant: CO[C@@H](P)[C@@H]([NH2:1])[SiH3:2]
product: CO[C@@H](P)[C@@H]([NH3+:1])[SiH2-:2]
bonds: broken Si2-H3; formed N1-H3
barrier: 226 ± 2 kJ/mol

reactant: CO[C@@H:1](P)[C@H:2]([SiH3])[NH2:3]
product: CO/[C:1](P)=[CH:2]/[SiH3].[NH3:3]
bonds: broken C1-H4, C2-N3; formed N3-H4
barrier: 268 ± 2 kJ/mol

reactant: CO[C@@H:1](P)[C@H]([SiH3])[NH2:2]
product: CO[C-:1](P)C([SiH3])[NH3+:2]
bonds: broken C1-H3; formed N2-H3
barrier: 277 ± 2 kJ/mol

reactant: C[O:1][C@@H:2](P)[C@@H:3](N)[SiH3]
product: C[OH:1].N/[C:3]([SiH3])=[CH:2]/P
bonds: broken O1-C2, C3-H4; formed O1-H4
barrier: 285 ± 2 kJ/mol


reactant: C[C:1](C1(Cl)CC1)([OH:2])[OH:3]
product: C[C:1](C1(Cl)CC1)=[O:2].[OH2:3]
bonds: broken C1-O3, O2-H4; formed O3-H4
barrier: 178 ± 2 kJ/mol

reactant: O[C:2](C1(Cl)CC1)([CH3:1])[OH:3]
product: O[C:2](C1(Cl)CC1)=[CH2:1].[OH2:3]
bonds: broken C1-H4, C2-O3; formed O3-H4
barrier: 288 ± 2 kJ/mol

reactant: C[C:1](O)([OH:2])[C:3]1(Cl)CC1
product: C[C:1](O)=[O:2].Cl[CH:3]1CC1
bonds: broken C1-C3, O2-H4; formed C3-H4
barrier: 314 ± 2 kJ/mol

reactant: O[C:2](C1(Cl)CC1)([CH3:1])[OH:3]
product: O[C:2](C1(Cl)CC1)=[O:3].[CH4:1]
bonds: broken C1-C2, O3-H4; formed C1-H4
barrier: 333 ± 2 kJ/mol

reactant: C[C:1](O)([OH:2])[C:3]1(Cl)C[CH2:4]1
product: C/[C:1](O)=[C:3](/Cl)C[CH2:4][OH:2]
bonds: broken C1-O2, C3-C4; formed O2-C4
barrier: 338 ± 2 kJ/mol


reactant: CNCC(C)[SH:1].CSC1=[C:2](C)[NH:3]1
product: CNCC(C)[SH+:1]/[C:2](C)=C(\SC)[NH-:3]
bonds: broken C2-N3; formed S1-C2
barrier: 67 ± 4 kJ/mol

reactant: CC(S)C[NH:1]C.CSC1=[C:2](C)N1
product: CS[C-]1N[C:2]1(C)[NH+:1](C)CC(C)S
bonds: formed N1-C2
barrier: 78 ± 4 kJ/mol


reactant: C[C@H:1]([OH:2])[N:3](C)[Si@@H:4](O)F
product: C/[CH:1]=[N:3]/C.O[SiH:4](F)[OH:2]
bonds: broken C1-O2, N3-Si4; formed O2-Si4
barrier: 147 ± 2 kJ/mol

reactant: C[C@H](O)[N:1](C)[Si@H](F)[OH:2]
product: CC(O)[NH+:1](C)[SiH](F)[O-:2]
bonds: broken O2-H3; formed N1-H3
barrier: 176 ± 2 kJ/mol

reactant: C[C@H:1]([OH:2])[N:3](C)[Si@@H](O)F
product: C[CH:1]=[O:2].C[NH:3][SiH](O)F
bonds: broken C1-N3, O2-H4; formed N3-H4
barrier: 204 ± 2 kJ/mol

reactant: CN([Si@@H](O)F)[C@H:2]([CH3:1])[OH:3]
product: CN([SiH](O)F)[CH:2]=[CH2:1].[OH2:3]
bonds: broken C1-H4, C2-O3; formed O3-H4
barrier: 258 ± 2 kJ/mol

reactant: CN([C@H:1](C)[OH:2])[Si@@H:3](O)F
product: C/[N+]([CH-:1]C)=[Si:3](\O)F.[OH2:2]
bonds: broken C1-O2, Si3-H4; formed O2-H4
barrier: 283 ± 2 kJ/mol

reactant: C[N:3]([Si@@H](O)F)[C@@H:2](O)[CH3:1]
product: C[NH:3][SiH](O)F.O[CH:2]=[CH2:1]
bonds: broken C1-H4, C2-N3; formed N3-H4
barrier: 321 ± 2 kJ/mol


reactant: BC(=[NH:1])[CH2:2][O:3]C1=[CH:4]N1
product: BC([NH:1][CH:4]1NC1=[O:3])=[CH2:2]
bonds: broken C2-O3; formed N1-C4
barrier: 68 ± 3 kJ/mol

reactant: BC(=N)C[O:1][C:2]1=[CH:3][NH:4]1
product: BC(=N)C[OH+:1][CH-:3][C:2]#[N:4]
bonds: broken O1-C2, C3-N4, N4-H5; formed O1-C3, O1-H5
barrier: 310 ± 9 kJ/mol